Computed barriers for different R in [R]c1ccccc1 with hydroxide (hydrogen transfer between molecules) (electronic energies, gas phase; relative to the pair in contact; products in contact; lowest routes found; from a machine-learned potential, ±0.5 kcal/mol)

R = fluoro: Fc1ccccc1.[OH-] → Fc1cc[c-]cc1.O

barrier, reaction energy (kcal/mol)
- formyl  8  6
- vinyl  11  9
- H  6  5
- acetoxy  14  12
- fluoro  6  5
- phenyl  11  10
- ethyl  11  10